Calculated barriers (gas phase, electronic energies; closed-shell steps only; machine-learned potential)

O=CCC(CF)CC=O
* O[C@@H]1C[C@@H](CF)C=CO1, activation energy 155 ± 3 kJ/mol
* C=CO.O=C/C=C/CF, activation energy 216 ± 3 kJ/mol
* C=CO.O=C/C=C\CF, activation energy 223 ± 3 kJ/mol
* C=C(CC=O)CC=O.F, activation energy 279 ± 3 kJ/mol
* C=CO.O=CC/C=C\F, activation energy 290 ± 3 kJ/mol
* O=CCC(/C=C/O)CF, activation energy 301 ± 3 kJ/mol

* * *

O=CCC(S)CCCO
* C=CO.OCCCC=S, activation energy 178 ± 3 kJ/mol
* OCCC[C@@H]1C[C@H](O)S1, activation energy 200 ± 3 kJ/mol
* C=CO.OCC/C=C\S, activation energy 263 ± 3 kJ/mol
* C=C(S)CCCO.C=O, activation energy 294 ± 3 kJ/mol
* C=CCC(S)CC=O.O, activation energy 306 ± 3 kJ/mol
* CC(S)CCCOC=O, activation energy 326 ± 3 kJ/mol
* CCCO.O=CCC=S, activation energy 344 ± 3 kJ/mol
* OC[C@@H]1C[C@@H](S)C[C@H]1O, activation energy 344 ± 3 kJ/mol
* CC=O.OCCCC=S, activation energy 352 ± 3 kJ/mol
* CC(CCCO)SC=O, activation energy 384 ± 3 kJ/mol
* C=O.CCC(S)CC=O, activation energy 394 ± 3 kJ/mol

* * *

O=C1CSC(O)CS1
* O=C1CSC(CS)O1, activation energy 212 ± 2 kJ/mol
* O=CCSC(=O)CS, activation energy 216 ± 2 kJ/mol
* OC1=CSC(O)CS1, activation energy 274 ± 2 kJ/mol
* O[C@@]12CS[C@@H](CS1)O2, activation energy 278 ± 2 kJ/mol
* C=C(O)SCC(O)=S, activation energy 285 ± 2 kJ/mol
* CSC(=O)CSC=O, activation energy 373 ± 3 kJ/mol

* * *

O=CCC(CCc1ccccc1)OC(F)(F)F
* C=C(CC=O)OC(F)(F)F.C=C1C=CC=CC1, activation energy 332 ± 5 kJ/mol